Lowest calculated barriers found (electronic energies, gas phase; relative to separate molecules; products apart, ions in contact; closed-shell steps only)

Reactant: CB[C@@]12CCO[C@@H]1N2
Product: CBC1CCOC=N1
Reaction energy: -0.58 ± 0.02 eV
Barrier: 2.51 ± 0.03 eV

Reactant: CB[C@@]12CCO[C@@H]1N2
Product: CBC1=CCOC1N
Reaction energy: -0.64 ± 0.02 eV
Barrier: 2.68 ± 0.03 eV

Reactant: CB[C@@]12CCO[C@@H]1N2
Product: CBC1(NC=O)CC1
Reaction energy: -0.71 ± 0.02 eV
Barrier: 2.70 ± 0.09 eV

Reactant: CB[C@@]12CCO[C@@H]1N2
Product: CBC1(CCO)C=N1
Reaction energy: 0.96 ± 0.02 eV
Barrier: 2.82 ± 0.03 eV

---

Reactant: O=C1S[C@@H]([SiH3])[C@@H]1S
Product: O=C1S[C@H]1[C@H]([SiH3])S
Reaction energy: 0.63 ± 0.02 eV
Barrier: 1.71 ± 0.02 eV

Reactant: O=C1S[C@@H]([SiH3])[C@@H]1S
Product: O=C=S.[SiH3]/C=C/S
Reaction energy: -0.10 ± 0.02 eV
Barrier: 2.06 ± 0.02 eV

Reactant: O=C1S[C@@H]([SiH3])[C@@H]1S
Product: O=C[C@@H](S)[C@@H]1[SiH2]S1
Reaction energy: -0.08 ± 0.02 eV
Barrier: 2.37 ± 0.02 eV

Reactant: O=C1S[C@@H]([SiH3])[C@@H]1S
Product: O=C=C(S)C([SiH3])S
Reaction energy: 0.75 ± 0.02 eV
Barrier: 2.66 ± 0.02 eV

---

Reactant: C=C(Cl)N(C)C(C)OC
Product: C#CN(C)C(C)OC.Cl
Reaction energy: 1.51 ± 0.03 eV
Barrier: 1.62 ± 0.03 eV

Reactant: C=C(Cl)N(C)C(C)OC
Product: C/N=C(/C)Cl.C=COC
Reaction energy: 0.44 ± 0.03 eV
Barrier: 2.30 ± 0.03 eV

Reactant: C=C(Cl)N(C)C(C)OC
Product: [CH-]=C(Cl)[NH+](C)C(C)OC
Reaction energy: 2.55 ± 0.03 eV
Barrier: 3.05 ± 0.03 eV

Reactant: C=C(Cl)N(C)C(C)OC
Product: C[C@@H]1OC[C@](C)(Cl)N1C
Reaction energy: -0.99 ± 0.03 eV
Barrier: 3.37 ± 0.03 eV

Reactant: C=C(Cl)N(C)C(C)OC
Product: CC/C(Cl)=N/C.CC=O
Reaction energy: -0.36 ± 0.03 eV
Barrier: 3.45 ± 0.03 eV

---

Reactant: CCC1=[N+](C)[BH2-]CO1
Product: CCC1OCBN1C
Reaction energy: -0.46 ± 0.02 eV
Barrier: 2.03 ± 0.03 eV

---

Reactant: CC(=O)CC=[N+]=[N-].[CH2-][S+](C)C
Product: C[S+](C)CC(C)([O-])CC=[N+]=[N-]
Reaction energy: -0.74 ± 0.03 eV
Barrier: 0.07 ± 0.03 eV

Reactant: CC(=O)CC=[N+]=[N-].[CH2-][S+](C)C
Product: C=N/N=C/CC(C)=O.CSC
Reaction energy: -2.37 ± 0.03 eV
Barrier: 0.42 ± 0.03 eV

---

Reactant: CC1(C=O)CNOCO1
Product: C=NOCO/C(C)=C\O
Reaction energy: 0.60 ± 0.03 eV
Barrier: 1.98 ± 0.03 eV

Reactant: CC1(C=O)CNOCO1
Product: CC(C=O)(CN)OC=O
Reaction energy: -1.96 ± 0.03 eV
Barrier: 2.54 ± 0.09 eV

Reactant: CC1(C=O)CNOCO1
Product: C/C(=C/O)CNOC=O
Reaction energy: -0.33 ± 0.03 eV
Barrier: 2.61 ± 0.03 eV

Reactant: CC1(C=O)CNOCO1
Product: C=C(C=O)CNOCO
Reaction energy: 0.33 ± 0.03 eV
Barrier: 2.90 ± 0.03 eV

Reactant: CC1(C=O)CNOCO1
Product: C[C@@]12CN(OCO1)[C@@H]2O
Reaction energy: 0.93 ± 0.03 eV
Barrier: 2.92 ± 0.03 eV

Reactant: CC1(C=O)CNOCO1
Product: CC(C=N)(C=O)OCO
Reaction energy: -1.15 ± 0.03 eV
Barrier: 3.00 ± 0.09 eV

Reactant: CC1(C=O)CNOCO1
Product: C/C(=C\O)CNOC=O
Reaction energy: -0.27 ± 0.03 eV
Barrier: 3.28 ± 0.03 eV

Reactant: CC1(C=O)CNOCO1
Product: C/C(C=O)=C\NOCO
Reaction energy: 0.10 ± 0.03 eV
Barrier: 3.82 ± 0.03 eV

---

Reactant: CCCC(C#N)C(N)N
Product: CCCC=C=N.N=CN
Reaction energy: 1.66 ± 0.03 eV
Barrier: 2.18 ± 0.03 eV

Reactant: CCCC(C#N)C(N)N
Product: CCCC(C#N)C=N.N
Reaction energy: 0.70 ± 0.03 eV
Barrier: 2.43 ± 0.03 eV

Reactant: CCCC(C#N)C(N)N
Product: CCC[C@@H]1[NH2+][C@@H]1N.[C-]#N
Reaction energy: 3.03 ± 0.03 eV
Barrier: 3.27 ± 0.03 eV

Reactant: CCCC(C#N)C(N)N
Product: C[C@@H]1C[C@H](C(N)N)[C]N1
Reaction energy: 1.52 ± 0.03 eV
Barrier: 3.96 ± 0.03 eV

Reactant: CCCC(C#N)C(N)N
Product: CCCC(=C=N)C(N)N
Reaction energy: 1.20 ± 0.03 eV
Barrier: 4.05 ± 0.03 eV

---

Reactant: C=C(CO)OCC#CCl
Product: C=C=C(Cl)CC(=O)CO
Reaction energy: -1.33 ± 0.03 eV
Barrier: 1.21 ± 0.03 eV

Reactant: C=C(CO)OCC#CCl
Product: C=C1C/C(=C(/O)Cl)CO1
Reaction energy: -1.93 ± 0.03 eV
Barrier: 3.07 ± 0.03 eV

---

Reactant: CNC(Cl)C(C)=S
Product: C/N=C\C(C)=S.Cl
Reaction energy: 0.92 ± 0.02 eV
Barrier: 1.25 ± 0.02 eV

Reactant: CNC(Cl)C(C)=S
Product: CN1[C@@H](Cl)[C@]1(C)S
Reaction energy: 0.82 ± 0.02 eV
Barrier: 2.10 ± 0.02 eV

Reactant: CNC(Cl)C(C)=S
Product: C/C(S)=C\Cl.C=N
Reaction energy: 1.09 ± 0.02 eV
Barrier: 2.41 ± 0.02 eV

Reactant: CNC(Cl)C(C)=S
Product: C/C(S)=C/Cl.C=N
Reaction energy: 1.02 ± 0.02 eV
Barrier: 2.54 ± 0.02 eV

Reactant: CNC(Cl)C(C)=S
Product: C=C(S)C(Cl)NC
Reaction energy: 0.21 ± 0.02 eV
Barrier: 2.84 ± 0.02 eV

Reactant: CNC(Cl)C(C)=S
Product: CN/C(Cl)=C(/C)S
Reaction energy: 0.17 ± 0.02 eV
Barrier: 2.86 ± 0.02 eV

Reactant: CNC(Cl)C(C)=S
Product: C=N[C@@H](Cl)[C@@H](C)S
Reaction energy: 0.10 ± 0.02 eV
Barrier: 2.99 ± 0.03 eV

---

Reactant: C[C@@H]1C[C@H](CC=O)O1
Product: CC(O)C/C=C\C=O
Reaction energy: -0.31 ± 0.01 eV
Barrier: 2.49 ± 0.01 eV

Reactant: C[C@@H]1C[C@H](CC=O)O1
Product: C=CO.CC1C=CO1
Reaction energy: 1.70 ± 0.01 eV
Barrier: 2.61 ± 0.02 eV

Reactant: C[C@@H]1C[C@H](CC=O)O1
Product: C=CC.O=CCC=O
Reaction energy: 0.50 ± 0.01 eV
Barrier: 2.65 ± 0.01 eV

Reactant: C[C@@H]1C[C@H](CC=O)O1
Product: C=CCC(O)CC=O
Reaction energy: -0.26 ± 0.01 eV
Barrier: 2.71 ± 0.01 eV

Reactant: C[C@@H]1C[C@H](CC=O)O1
Product: C=CCC=O.CC=O
Reaction energy: 0.41 ± 0.01 eV
Barrier: 2.77 ± 0.01 eV

Reactant: C[C@@H]1C[C@H](CC=O)O1
Product: C[C@@H]1C[C@H](/C=C/O)O1
Reaction energy: 0.38 ± 0.01 eV
Barrier: 2.99 ± 0.01 eV

---

Reactant: C#Cc1coc(Cl)n1.[C-]#[N+]C(=O)C=N
Product: [C-]#[N+][C@@]1(C=N)OC=C=C2N=C(Cl)O[C@H]21
Reaction energy: 0.48 ± 0.04 eV
Barrier: 1.54 ± 0.04 eV

---

Reactant: N=C(N)C(Cl)(CN)NN
Product: Cl.N=C(N)/C(CN)=N\N
Reaction energy: 0.37 ± 0.03 eV
Barrier: 1.19 ± 0.03 eV

Reactant: N=C(N)C(Cl)(CN)NN
Product: N.N#CC(Cl)(CN)NN
Reaction energy: 0.72 ± 0.03 eV
Barrier: 2.65 ± 0.03 eV